Calculated reactions (gas phase, electronic energies; closed-shell steps only)

reactant: O=C(COc1ccccc1)OO
product: O=C1CO[C@@]2(C=C[C@@H](O)C=C2)O1
barrier: 54.9 ± 0.5 kcal/mol

reactant: COc1ccc(CC(=O)OO)cc1
product: COC1=C[C@H]2O[C@@]2(CC(=O)O)C=C1
barrier: 69.2 ± 0.7 kcal/mol

reactant: COc1ccc(CC(=O)OO)cc1
product: C=O.O=C(Cc1ccccc1)OO
barrier: 108.8 ± 0.6 kcal/mol

reactant: O=C(CC1CC1)OO
product: OC1(CC2CC2)OO1
barrier: 52.1 ± 0.3 kcal/mol

reactant: O=C(CC1CC1)OO
product: OO/C(O)=C\C1CC1
barrier: 77.1 ± 0.3 kcal/mol

reactant: O=CCC(=O)OO
product: O=C1CC(O)OO1
barrier: 39.9 ± 0.3 kcal/mol

reactant: O=CCC(=O)OO
product: O=C(/C=C/O)OO
barrier: 61.2 ± 0.3 kcal/mol

reactant: O=CCC(=O)OO
product: O=C(/C=C\O)OO
barrier: 66.6 ± 0.3 kcal/mol

reactant: CS(=O)CC(=O)OO
product: C[S+](O)/C=C(\[O-])OO
barrier: 42.0 ± 0.6 kcal/mol

reactant: CS(=O)CC(=O)OO
product: [CH2-][S+](O)CC(=O)OO
barrier: 52.1 ± 0.6 kcal/mol

reactant: CS(=O)CC(=O)OO
product: CS1(O)CC(=O)OO1
barrier: 52.8 ± 0.6 kcal/mol

reactant: CS(=O)CC(=O)OO
product: [CH2-][S+]1CC(O)(OO)O1
barrier: 63.5 ± 0.6 kcal/mol

reactant: O=C(Cc1ccc([N+](=O)[O-])cc1)OO
product: O=NOc1ccc(CC(=O)OO)cc1
barrier: 65.5 ± 1.0 kcal/mol

reactant: O=C(Cc1ccc([N+](=O)[O-])cc1)OO
product: O=C(CC1=CC2O[N+]([O-])=C2C=C1)OO
barrier: 66.0 ± 1.0 kcal/mol

reactant: O=C(CC1CCC1)OO
product: OO/C(O)=C\C1CCC1
barrier: 77.3 ± 0.4 kcal/mol

reactant: O=C(CC1CCC1)OO
product: CCC/C=C\C(=O)OO
barrier: 84.7 ± 0.4 kcal/mol

reactant: CC(=O)OO
product: CC1(O)OO1
barrier: 51.6 ± 0.2 kcal/mol

reactant: CC(=O)OO
product: C=C(O)OO
barrier: 77.2 ± 0.2 kcal/mol